Calculated reaction path (gas phase, electronic energies; ±2 kJ/mol)

CBC(CC)C(C)=S → CBS/C(C)=C\CC ([1,3] shift of a group)

Reactant (Å):
C -1.971 0.674 -1.699
B -1.431 -0.388 -0.700
C -0.235 -0.113 0.310
C 0.274 1.324 0.370
C 1.399 1.503 1.381
C 0.748 -1.111 -0.241
C 0.828 -2.414 0.491
S 1.590 -0.829 -1.610
H -2.878 1.083 -1.235
H -1.303 1.510 -1.892
H -2.297 0.238 -2.643
H -1.935 -1.472 -0.659
H -0.525 -0.456 1.310
H -0.562 1.979 0.624
H 0.617 1.619 -0.621
H 2.255 0.879 1.119
H 1.740 2.537 1.411
H 1.073 1.228 2.384
H -0.178 -2.812 0.638
H 1.246 -2.232 1.483
H 1.440 -3.137 -0.039

Transition state (Å), 12 kJ/mol above it:
C -1.730 0.682 -1.801
B -1.112 -0.496 -0.948
C -0.210 -0.117 0.410
C 0.246 1.331 0.435
C 1.235 1.584 1.566
C 0.634 -1.123 -0.195
C 0.813 -2.438 0.490
S 0.973 -0.925 -1.819
H -2.649 1.002 -1.301
H -1.088 1.553 -1.904
H -2.011 0.341 -2.798
H -1.644 -1.564 -0.935
H -0.616 -0.444 1.366
H -0.627 1.976 0.549
H 0.701 1.577 -0.523
H 2.133 0.978 1.437
H 1.538 2.630 1.597
H 0.799 1.334 2.533
H -0.175 -2.848 0.706
H 1.317 -2.282 1.445
H 1.366 -3.139 -0.125

Product (Å), at -77 kJ/mol:
C -1.605 0.271 -3.222
B -1.205 -0.226 -1.795
C 0.383 -0.241 1.300
C 0.191 1.240 1.274
C 1.167 1.951 2.209
C 0.518 -1.074 0.264
C 0.718 -2.552 0.417
S 0.509 -0.506 -1.427
H -2.161 1.207 -3.144
H -0.765 0.424 -3.897
H -2.290 -0.445 -3.681
H -2.005 -0.424 -0.935
H 0.420 -0.695 2.288
H -0.832 1.468 1.584
H 0.304 1.615 0.258
H 2.196 1.781 1.895
H 0.987 3.025 2.218
H 1.064 1.585 3.231
H -0.120 -3.096 -0.019
H 0.803 -2.820 1.469
H 1.618 -2.877 -0.103

Changing bonds at start, saddle and product (Å; atoms numbered as listed): B2–C3 1.59, 1.67, 3.48; B2–S8 3.19, 2.30, 1.77